Loss of methanol: 6 computed examples (gas phase, electronic energies; products apart; closed-shell steps only; ±0.6 kcal/mol)

(reaction energy, barrier; kcal/mol)
C=C[SiH2]C(C)(O)OC | C=C[SiH2]C(C)=O.CO | 12 | 44
COC1(F)NC(=C=S)CS1 | CO.FC1=NC(=C=S)CS1 | 13 | 56
CO[C@@]1(C)C=NC[C@@H](O)S1 | CC1=CN=CC(O)S1.CO | 11 | 66
BC(OC)/C(C)=C\S | B/C=C(\C)C=S.CO | 7 | 29
C=C[SiH2]C(C)(O)OC | C=C[SiH2]C(=C)O.CO | 18 | 58
COC(C)(N)/N=C/[SiH3] | CC(=N)/N=C/[SiH3].CO | 14 | 49